Calculated start, saddle point and product (electronic energies, gas phase; from a machine-learned potential, ±3 kJ/mol)

Cn1[nH]n(F)occ1N → CN(/[NH+]=N/F)/C(N)=C\[O-] (ring opening)

Reactant (Å):
C 0.271 -1.763 -0.585
N 0.583 -0.390 -0.180
N 0.535 0.395 -1.408
N 0.582 1.788 -0.986
F 0.603 2.423 -2.224
O -0.739 2.059 -0.550
C -0.897 1.330 0.620
C -0.299 0.144 0.779
N -0.451 -0.675 1.910
H 0.309 -2.401 0.291
H 1.027 -2.088 -1.296
H -0.716 -1.827 -1.048
H 1.467 0.275 -1.803
H -1.457 1.838 1.387
H 0.433 -0.837 2.370
H -1.106 -0.278 2.566

Transition state (Å), 43 kJ/mol above it:
C -0.285 -1.673 -0.792
N 0.294 -0.446 -0.249
N 0.694 0.397 -1.312
N 1.004 1.679 -0.882
F 1.353 2.271 -2.103
O -0.691 2.059 -0.366
C -0.688 1.457 0.801
C -0.311 0.146 0.846
N -0.460 -0.714 1.937
H -0.558 -2.307 0.042
H 0.458 -2.182 -1.402
H -1.163 -1.448 -1.399
H 1.556 0.015 -1.700
H -0.826 2.033 1.713
H 0.419 -1.046 2.307
H -1.022 -0.304 2.666

Product (Å), at -24 kJ/mol:
C -0.059 -1.745 -0.685
N -0.122 -0.313 -0.438
N 0.617 0.411 -1.319
N 1.029 1.635 -0.970
F 1.745 1.994 -2.142
O -1.179 2.201 -0.086
C -0.821 1.547 0.898
C -0.349 0.211 0.801
N -0.295 -0.690 1.874
H -0.880 -2.216 -0.159
H 0.887 -2.172 -0.356
H -0.170 -1.906 -1.756
H 0.347 0.296 -2.294
H -0.828 1.971 1.915
H 0.644 -0.949 2.144
H -0.792 -0.338 2.679

Bond lengths, start to saddle to product (Å; atoms in order): N4–O6 1.42, 1.81, 2.45